Calculated relative energies of isomers, kJ/mol (gas phase, electronic energies; best shapes found; ±2 kJ/mol)

C=C(O)[C@@H]1C[C@H](C)C=CN1  0
C=CC(C)CC(=N)C(=C)O  38
C=C(O)/C=C/C(C)CC=N  60

C/C=C(/C#N)C(C)F  0
CC(F)C1(C#N)CC1  24
CC[C@@]1(C#N)C[C@H]1F  46
C/C=C1/[C]NCC1F  155

CCCC(=O)NO  0
CCC/C(O)=N\O  24
CC/C=C(\O)NO  102
ONC1(O)CCC1  106

C[C@@H]1C(=O)CC[C@]1(C)C=O  0
CC[C@@]1(C)C=CC(=O)[C@@H]1O  25
C=CC(=O)O/C=C(/C)CC  69
CCC(C)(C=O)CC=C=O  96
CCC(C)(C=O)CC#CO  222
CC[C@@]1(C)CC#CO[C@@H]1O  369

C[C@@H]1CCP2C=C(O)C[C@@H]12  0
C=CP1CC(=O)CC1CC  50
CC[C@@H]1C=C(O)[C@H]2[C@@H](C)P12  84
C=CP1C=C(O)CC1CC  88
C=CP(C=C=O)C(C)CC  125
C=C/P=C\C(O)=C/CCC  180

O=NOCC(=O)NO  0
O=C(C[N+](=O)[O-])NO  2
O=C(/C=[N+](\[O-])O)NO  30
O=C(/C=[N+](/[O-])O)NO  32

C=C=C1CC(S)C=N1  0
C#CC1=NCC(S)C1  6
C#C/C(C)=N/CC=S  93
C#C/C(CC=S)=N/C  99
C#CC1=[NH+]CC([S-])C1  144

CC1SCCC1=C=CO  0
CSC(C)C(C)=C=C=O  22
C=C(C#CO)C(C)SC  102

NCCC(=S)NO  0
NCC/C(S)=N\O  40
ONC1CCNS1  67
NC/C=C(\S)NO  96
ONC1(S)CCN1  112
[NH3+]C/C=C(/[S-])NO  171

OC1=NC=COC1O  0
OC1=CN=C(O)CO1  3
O=C/C(O)=N\C=C/O  31
OC1=COC(O)C=N1  46
O=C/C=N\C(O)C=O  83